Isomers by computed energy, kcal/mol (electronic energies, gas phase; best shapes found; machine-learned potential)

C[C@]12CCCC[C@@]1(N)CCO2 < C=C1CCCCC1(N)CCO < C=CCCCCC(=N)CCO
0, 15 ± 1, 30 ± 1

O=Nc1[nH]ccc1Cl < O/N=C1/N=CC=C1Cl < O=Nn1ccc(Cl)c1 < O=NC1N=CC=C1Cl < O=NC1=NC=CC1Cl < O=NC1(Cl)C=CN=C1
0, 6 ± 1, 10 ± 1, 24 ± 1, 26 ± 2, 30 ± 1

CCC(=COC=O)CC < CCC1=C[C@H](O)O[C@@H]1C < C/C=C(\CC)C(=O)CO < CC/C(=C/C=O)C(C)O < C/C=C(\CC)C(O)C=O < CC[C@@H]1[C@H]2O[C@H]2O[C@H]1C < C/C=C(\CC)[C@H]1O[C@H]1O
0, 1 ± 1, 2 ± 1, 9 ± 1, 10 ± 1, 17 ± 1, 24 ± 1

C[C@]1(F)CNC[C@](O)(CO)C1 < CC(C)(F)CC(O)(C=N)CO < C=NC[C@](O)(CO)C[C@@H](C)F < C=C(F)CNCC(C)(O)CO
0, 11 ± 1, 21 ± 1, 25 ± 1